Isomers by computed energy, kJ/mol (electronic energies, gas phase; best shapes found)

| isomer | energy |
|---|---|
| ClC1CN=CCO1 | 0 |
| ClC1COCC=N1 | 12 ± 2 |
| C=CNC(Cl)C=O | 15 ± 2 |
| C/C=N\C(Cl)C=O | 21 ± 2 |
| C=C(Cl)/N=C\CO | 67 ± 2 |
| ClC1COC[C]N1 | 148 ± 2 |

| isomer | energy |
|---|---|
| C=C=C=C=NC(=C)C=C | 0 |
| C=C=C=C=NC(C)=C=C | 55 ± 3 |
| C=C=C=C/N=C1C=C\1C | 94 ± 3 |
| C=C=C=C=NC1=C(C)C1 | 132 ± 3 |

| isomer | energy |
|---|---|
| CC(CC=N)(N=S)NO | 0 |
| C[C@@]1(N=S)C[C@H](N)N1O | 3 ± 9 |
| C[C@@]1(N=[SH+])C[C@H](N)N1[O-] | 44 ± 9 |

| isomer | energy |
|---|---|
| C=[N+]1CC([O-])=C1C#N | 0 |
| C=NCN=C=C=C=O | 40 ± 9 |
| O=C1CN2CN=C=C12 | 268 ± 9 |

| isomer | energy |
|---|---|
| FC(=S)OCC=P | 0 |
| F[C@@]12OC[C@@H](P1)S2 | 2 ± 2 |
| FC1=[O+]CC([S-])P1 | 126 ± 2 |

| isomer | energy |
|---|---|
| C=C/N=C/OC=O | 0 |
| C=C/N=C\OC=O | 0 |
| C=CN1CO[C]O1 | 285 ± 2 |
| C=CN1O[C@@H]2O[C@@H]21 | 348 ± 2 |
| C=CN1[CH-][O+]=CO1 | 458 ± 9 |

| isomer | energy |
|---|---|
| CC(=O)CCNC(=O)O | 0 |
| CC(=O)CCN=C(O)O | 99 ± 3 |
| CC1CCN(C(=O)O)O1 | 191 ± 3 |
| C=CCCN(O)C(=O)O | 240 ± 3 |
| C/C=C\CN(O)C(=O)O | 241 ± 3 |

| isomer | energy |
|---|---|
| CC1=NCSCO1 | 0 |
| C=C1NCSCO1 | 73 ± 2 |
| C=NC(=C)OCS | 122 ± 2 |

| isomer | energy |
|---|---|
| C=CC(F)(CCC)C(C)=O | 0 |
| CC[C@@]1(CF)C(=O)C[C@H]1C | 13 ± 3 |
| C=CC(CC)(CF)C(C)=O | 15 ± 3 |
| C=CC(CC)(CF)C(=C)O | 67 ± 3 |

| isomer | energy |
|---|---|
| C[C@]12NBO[C@H]1[C@@H]2C=O | 0 |
| BN/C(C)=C\C(=O)C=O | 93 ± 3 |
| BN/C(C)=C/C(=O)C=O | 112 ± 3 |
| BNC(C)=C(C=O)C=O | 124 ± 3 |
| BN[C@@]1(C)[C@H]2O[C@]21C=O | 354 ± 3 |